Calculated relative energies of isomers, kJ/mol (gas phase, electronic energies; best shapes found)

isomer,energy
C/C=C1\SSN(N)\C1=C/C,0
C[C@@H]1C(=S=S)/C(=N\N)[C@H]1C,0
C[C@@H]1C2=C([C@H]1C)N(N)SS2,59 ± 3

---

isomer,energy
C[C@@H]1C[C@@H](F)C[C@H]1N,0
NC[C@@H]1CCC[C@H]1F,10 ± 2
FC1CCCNCC1,34 ± 2
C=CCC(F)CCN,76 ± 2
C[C@@H]1C[C@@H](F)[C@@H]1CN,86 ± 2
C=CCC(CN)CF,90 ± 2

---

isomer,energy
C[B-]1(C(=O)C2CS2)[O+]=C1N,0
C=C(S)C(=O)[B-]1(C)[O+]=C1N,25 ± 3
CB(C(=N)O)C(=O)C1CS1,51 ± 3

---

isomer,energy
C/C(CBr)=N\C(C)N,0
C/C(=C\Br)NC(C)N,17 ± 2
C/C(=C\Br)[N-]C(C)[NH3+],197 ± 2

---

isomer,energy
COB(C)N=C=O,0
O=C1COCBN1,168 ± 2
CB=NC(=O)OC,172 ± 2
O=CN1BCOC1,213 ± 2
COCBN=C=O,227 ± 2
COC1=NBCO1,245 ± 2
COC1BN1C=O,393 ± 2
COCOC1=NB1,432 ± 2

---

isomer,energy
O=C1CCC/C1=N\O,0
O/N=C1\CCC=C1O,6 ± 2
O=C1CCC/C1=[NH+]\[O-],16 ± 2
O=NC1CCCC1=O,70 ± 2
C=C(N=O)C(=O)CC,135 ± 2
O=C1CCC=C1[N-][OH2+],246 ± 2

---

isomer,energy
[NH2+]=CCC1CC1,0
[NH3+]CC=C1CC1,72 ± 2
CC/C=C1\C[NH2+]1,94 ± 2
NC[CH+]C1CC1,120 ± 2

---

isomer,energy
C[C@@H]1C[C@H]2C[C@]1(S)C(C)(C)O2,0
C[C@@H]1CC=C[C@]1(S)C(C)(C)O,18 ± 3
C[C@@H]1C=CC[C@]1(S)C(C)(C)O,28 ± 3
CC/C=C\CC(=S)C(C)(C)O,61 ± 3

---

isomer,energy
C=C(O)/C=C\C=O,0
O=CCC1CC1=O,85 ± 1
C=C(O)C1C=CO1,125 ± 1
O[C@@]12C[C@H]3O[C@@H]1[C@H]32,223 ± 1

---

isomer,energy
N#CC1(F)CCCC1,0
C=C(C#N)CCCF,58 ± 2
N=C1[C@@H]2CCC[C@]12F,159 ± 2
FC1=NC12CCCC2,165 ± 2
C=CCCC(F)=C=N,210 ± 2